Computed reactions and their energies (gas phase, electronic energies; reactants and products apart; closed-shell steps only; from a machine-learned potential)

reaction, reaction energy (kcal/mol)
CC(Br)OCC=O -> Br.C=COCC=O | +23.1 ± 0.5
CC(Br)OCC=O -> C=CO.CC(=O)Br | +4.1 ± 0.5
CC(Br)OCC=O -> CC=O.O=CCBr | +9.1 ± 0.5
CC(Br)OCC=O -> CC(Br)O/C=C/O | +9.8 ± 0.5
CC(Br)OCC=O -> O=CCOCCBr | +6.8 ± 0.5
CC(Br)OCC=O -> O[C@@H]1CO[C@H](Br)C1 | -9.1 ± 0.5
NC1N=CN1S.O=C1SC(=S)C23CP12=N3 -> O=C(NC1N=CN1S)P12=NC1(C(=S)S)C2 | -44.5 ± 1.1
O=CC1=C(N=O)S1 -> O=CC([S-])=C=[N+]=O | -45.9 ± 2.1
O=CC1=C(N=O)S1 -> O=C=CC(=S)N=O | -50.0 ± 2.1
O=CC1=C(N=O)S1 -> O=NC1=C=COS1 | +3.9 ± 2.1
O=CC1=C(N=O)S1 -> O=C=C1[SH+]/C1=N/[O-] | +26.0 ± 2.1
O=CC1=C(N=O)S1 -> O=CO/N=C1[C-]=[S+]\1 | -4.9 ± 2.1
N=CCC(N)=O.O=C=C=C1BC1 -> N=CCC(=N)OC(=O)/C=C1\BC1 | -30.5 ± 0.8
C=C(C)C(N)SN -> CC(C)(C=N)SN | -6.4 ± 0.5
C=C(C)C(N)SN -> C[C@@]1(SN)C[C@H]1N | +7.5 ± 0.5
C=C(C)C(N)SN -> C=C(C)C(N)=S.N | -9.9 ± 0.5
C=C(C)C(N)SN -> C[C@@]1(CN)S[C@@H]1N | -11.6 ± 0.5
BrCC1C=CS1 -> S=C/C=C/CBr | -3.2 ± 0.4
BrCC1C=CS1 -> S=C/C=C\CBr | -2.5 ± 0.4
BrCC1C=CS1 -> Br[S+]1[CH-]C2CC21 | +40.8 ± 0.4
BrCC1C=CS1 -> Br.C=C1C=CS1 | +20.8 ± 0.4
C[C@@H]1C[C@@H](C)C1(C)O -> CC1=C(C)C(C)C1.O | +15.0 ± 0.3
C[C@@H]1C[C@@H](C)C1(C)O -> C=C(O)C(C)CCC | -3.3 ± 0.3
CCSC#CO.CN(S)C(=O)Br -> CCS[C]C(O)SN(C)C(=O)Br | -8.5 ± 0.8
CCSC#CO.CN(S)C(=O)Br -> C[C@@H](SC#CO)[C@](O)(Br)N(C)S | -0.9 ± 0.8